Easiest reactions found, calculated (gas phase, electronic energies; products apart; ±2 kJ/mol)

Reactions of OPC1CCBO1

| product | reaction energy (kJ/mol) | barrier (kJ/mol) | kind |
|---|---|---|---|
| CCC1OBOP1 | -133 | 166 |  |
| OBCC/C=P/O | 7 | 255 |  |
| OBCC/C=P\O | 2 | 255 |  |
| OPC1=[O+][BH2-]CC1 | 141 | 256 | hydrogen shift |
| O=PCCCBO | -15 | 261 |  |
| B1CC=CO1.OP | 111 | 314 |  |
| CCBO/C=P\O | 63 | 377 |  |